Easiest reactions found, calculated (electronic energies, gas phase; reactants and products apart)

Start: CCC(O)(Br)/N=C(\C)O

| product | barrier (kJ/mol) | reaction energy (kJ/mol) |
|---|---|---|
| Br.CCC(=O)/N=C(\C)O | 45 ± 3 | 9 ± 3 |
| Br.CC/C(O)=N/C(C)=O | 81 ± 3 | -11 ± 3 |
| CCC(O)(Br)NC(C)=O | 134 ± 3 | -62 ± 3 |
| CC(=N)O.CCC(=O)Br | 158 ± 3 | 16 ± 3 |

---

Start: CC1(O)CN=C1N

| product | barrier (kJ/mol) | reaction energy (kJ/mol) |
|---|---|---|
| C=N/C(N)=C(\C)O | 138 ± 2 | 6 ± 2 |
| C=N/C(N)=C(/C)O | 181 ± 2 | -1 ± 2 |
| C[C@]12CN[C@@]1(N)O2 | 257 ± 2 | 89 ± 2 |
| CC1(O)CNC1=N | 259 ± 2 | -3 ± 2 |
| C=C1CN=C1N.O | 305 ± 2 | 71 ± 2 |
| CC(O)CN=C=N | 375 ± 2 | -19 ± 2 |

---

Start: CP1CC(=O)C1(O)S

| product | barrier (kJ/mol) | reaction energy (kJ/mol) |
|---|---|---|
| CPCC(=O)C(O)=S | 156 ± 2 | -28 ± 2 |
| CPCC(=O)C(=O)S | 174 ± 2 | -31 ± 2 |
| C=PC/C(O)=C(\O)S | 198 ± 2 | 89 ± 2 |
| CP1CC(=O)C1=S.O | 199 ± 2 | 66 ± 3 |
| C/P=C(/O)S.C=C=O | 220 ± 2 | 141 ± 2 |
| CP1CC(=O)C1=O.S | 228 ± 2 | 74 ± 2 |

---

Start: C=C(Cl)OCO.C=c1ocn/c1=C/Cl

| product | barrier (kJ/mol) | reaction energy (kJ/mol) |
|---|---|---|
| C=C(Cl)OC1N/C(=C/Cl)C(=C)O1.C=O | 110 ± 4 | 34 ± 4 |
| C=C(Cl)OCOC(Cl)c1ncoc1C | 199 ± 4 | -111 ± 4 |
| C=C(Cl)OCOC1(CCl)N=COC1=C | 212 ± 4 | -54 ± 4 |
| C=C(Cl)OCO[C@H](Cl)[C@@H]1N=COC1=C | 268 ± 4 | -49 ± 4 |